Calculated relative energies of isomers, kJ/mol (gas phase, electronic energies; best shapes found; ±3 kJ/mol)

CC(=O)Nc1ccncn1  0
C/C(O)=N\c1ccncn1  54
CC(=O)/N=c1\ccnc[nH]1  62
CC(=O)/N=C1/CC=NC=N1  157
C=C1NC2=NC=NCC2O1  174

CO/C=N/C(C)(C)/C=C\O  0
COCNC(C)(C)C=C=O  27
C=C(C)C(C=O)NCOC  34
COCN1C(C=O)C1(C)C  65
COC[N+](/C=C/[O-])=C(C)C  116
COC[NH+]1/C(=C/[O-])C1(C)C  227